Dissociation: 5 computed examples (gas phase, electronic energies; products in contact; closed-shell steps only)

(reaction energy; kJ/mol)
- CC(=N)C(F)OON=N → CC(=N)C([O-])F.N=[N+]=O: +88 ± 9
- CC(C)(Cl)NCC[SiH3] → CC(C)=[NH+]CC[SiH3].[Cl-]: +20 ± 2
- CN(N)C(=S)PO → CN(N)C#[S+].O[PH-]: +273 ± 9
- C=COON(N)C(C)C → C=C[O-].CC(C)[N+](N)=O: -25 ± 3
- CO/C([O-])=C/CS(C)(=O)=O → C=CC(=O)OC.CS(=O)[O-]: +19 ± 3